Isomers, calculated energies in kcal/mol (gas phase, no zero-point energy; best shapes found; machine-learned potential, ±0.6 kcal/mol)

isomer,energy
C=C1C[C@@H](F)N[C@H]1OC,0.0
C=C1[C@@H](CF)N[C@H]1OC,28.2
COCC1=CNC1CF,35.1

isomer,energy
CC(=O)CC(=O)Cl,0.0
C=C(O)CC(=O)Cl,10.3
O=C1CC(O)(Cl)C1,19.8
C=C(O)/C=C(\O)Cl,21.9
C=C(O)C(Cl)C=O,24.0

isomer,energy
CC(CSN)C(N)=O,0.0
C[C@@H]1CSN[C@]1(N)O,8.2
C[C@@H]1CSN[C@@]1(N)O,8.8
CC(CSN)C(=N)O,11.2

isomer,energy
O=C1CCC(B(O)O)=N1,0.0
O=C=N/C=C\CB(O)O,10.9
C=CC(N=C=O)B(O)O,15.9
C=CC1N=C(O)OB1O,23.0
N#COC/C=C/B(O)O,39.8